Computed reactions, easiest found (gas phase, electronic energies; products apart; from a machine-learned potential)

# CO/N=C(/N)SC

| product | reaction energy (kcal/mol) | barrier (kcal/mol) |
|---|---|---|
| CONC(=N)SC | 3 ± 1 | 51 ± 1 |
| CO/N=C(/[NH-])[SH+]C | 50 ± 1 | 57 ± 1 |
| COSC.N#CN | -5 ± 1 | 65 ± 2 |

# CCC(C)N(CC)C(=O)P

| product | reaction energy (kcal/mol) | barrier (kcal/mol) |
|---|---|---|
| CCC(C)N(CC)C(O)=P | 15 ± 1 | 39 ± 1 |
| CCC(C)[NH+](CC)C([O-])=P | 22 ± 1 | 53 ± 1 |
| CCNC(C)CC.O=C=P | 25 ± 1 | 59 ± 1 |
| C=C.CCC(C)/N=C(/O)P | 32 ± 1 | 64 ± 1 |
| C=CCC.CCNC(=O)P | 21 ± 1 | 83 ± 1 |

# C[C@@H]1CC[C@](C)(N=O)[C@]1(C)N

| product | reaction energy (kcal/mol) | barrier (kcal/mol) |
|---|---|---|
| CC(=N)C(C)CC/C(C)=N\O | -8 ± 1 | 20 ± 1 |
| CCCCC(C)(N=O)C(C)=N | 11 ± 1 | 97 ± 1 |

# CP(C)/C(BO)=C\CBO

| product | reaction energy (kcal/mol) | barrier (kcal/mol) |
|---|---|---|
| C=CC(BO)(BO)P(C)C | 2 ± 1 | 21 ± 1 |
| C.C/P=C(BO)\C=C\BO | 19 ± 1 | 69 ± 1 |
| CP(C)C1(BO)CCBO1 | -3 ± 1 | 75 ± 1 |